Computed activation energies (electronic energies, gas phase; from a machine-learned potential, ±0.7 kcal/mol)

{"reactant": "C[C@@](C=O)(CO)[C@H](N)CN", "reactions_kcal_mol": [{"product": "C[C@@]1(CO)[C@H](N)CN[C@H]1O", "barrier": 28.3}, {"product": "C[C@]1(CO)[C@@H](O)N[C@@H]1CN", "barrier": 49.6}, {"product": "C[C@]1([C@H](N)CN)CO[C@@H]1O", "barrier": 55.0}, {"product": "C=O.C[C@H](C=O)[C@H](N)CN", "barrier": 94.3, "type": "loss of formaldehyde"}, {"product": "C=N.CC(C=O)(CN)CO", "barrier": 107.0}]}